Calculated relative energies of isomers, eV (gas phase, no zero-point energy; best shapes found; from a machine-learned potential, ±0.03 eV)

isomer,energy
CC(=O)/C=C(/C)CC=S,0.00
CC1=C[C@]2(C)C[C@H](O1)S2,0.01
C=CS/C(C)=C\C(C)=O,0.29
C=CO/C(C)=C\C(C)=S,0.73